Isomers by computed energy, kcal/mol (gas phase, no zero-point energy; best shapes found; machine-learned potential, ±0.6 kcal/mol)

isomer,energy
C=CCN(O)C(N)=O,0.0
CC1CN(O)C(=N)O1,4.0
C=CCN(O)C(=N)O,17.9
CC(O)CN(O)C#N,23.8
CC(C)OC(=N)N=O,27.5
CC(O)CN([O-])C#[NH+],49.0